Isomers by computed energy, kcal/mol (gas phase, no zero-point energy; best shapes found; ±0.6 kcal/mol)

isomer,energy
CC1C=CSSC1=O,0.0
C[C@H]1C(=O)S[C@H]1C=S,13.7
C[C@H]1C(=S)O[C@@H]1C=S,32.4
C[C@H]1C(=S)O[C@H]1C=S,32.8